Easiest reactions found, calculated (gas phase, no zero-point energy; reactants and products apart; closed-shell steps only; machine-learned potential)

From [N-]=[N+]=NCB(O)O
* C=NB(O)O.N#N, activation energy 38.4 ± 2.1 kcal/mol, energy change -58.2 ± 0.5 kcal/mol  (loss of nitrogen)
* C=N/N=N\B(O)O, activation energy 56.9 ± 0.5 kcal/mol, energy change 10.1 ± 0.5 kcal/mol  ([1,4] shift of a group)
* [NH-][N+]1=NCB(O)O1, activation energy 62.4 ± 0.5 kcal/mol, energy change 49.4 ± 0.5 kcal/mol
* N=N/N=C/B(O)O, activation energy 66.5 ± 0.5 kcal/mol, energy change 11.6 ± 0.5 kcal/mol  ([1,4] hydrogen shift)

---

From C=CC(=C)OC.N#CCCS
* COC1=CCN=C(CCS)C1, activation energy 31.6 ± 0.8 kcal/mol, energy change -22.2 ± 0.8 kcal/mol  ([4+2] cycloaddition)
* C=C(OC)[C@H](C)[C@H](S)CC#N, activation energy 56.0 ± 2.1 kcal/mol, energy change -22.6 ± 0.8 kcal/mol  (addition)
* C=C(OC)[C@H](C)[C@@H](C#N)CS, activation energy 77.4 ± 0.8 kcal/mol, energy change -23.1 ± 0.8 kcal/mol  (addition)
* C=C(CCC(S)CC#N)OC, activation energy 90.6 ± 0.8 kcal/mol, energy change -22.5 ± 0.8 kcal/mol  (addition)

---

From C=COC.OCCS
* COC(C)SCCO, activation energy 39.6 ± 0.6 kcal/mol, energy change -20.6 ± 0.6 kcal/mol  (addition)
* COC(C)OCCS, activation energy 45.4 ± 0.6 kcal/mol, energy change -18.7 ± 0.6 kcal/mol  (addition)
* COCCSCCO, activation energy 53.0 ± 0.6 kcal/mol, energy change -15.5 ± 0.6 kcal/mol  (addition)
* COCCOCCS, activation energy 63.0 ± 0.6 kcal/mol, energy change -9.9 ± 0.6 kcal/mol  (addition)

---

From C=[N+](C)[O-].[N-]=[N+]=NCCC(=O)O
* CN1COC(O)(CCN=[N+]=[N-])O1, activation energy 17.8 ± 0.9 kcal/mol, energy change -7.5 ± 0.9 kcal/mol  ([3+2] cycloaddition)
* CN(CN=[N+]=[N-])OCCC(=O)O, activation energy 63.2 ± 0.9 kcal/mol, energy change -12.4 ± 0.9 kcal/mol

---

From FC(F)CS.Nc1ccccc1
* NC1(SCC(F)F)C=CC=CC1, activation energy 42.7 ± 0.9 kcal/mol, energy change 15.8 ± 0.8 kcal/mol  (addition)
* NC1=CC=CC(SCC(F)F)C1, activation energy 52.3 ± 0.9 kcal/mol, energy change 9.5 ± 0.8 kcal/mol  (addition)
* NC1=CCC(SCC(F)F)C=C1, activation energy 59.0 ± 0.8 kcal/mol, energy change 12.7 ± 0.8 kcal/mol  (addition)

---

From C=C(CC=N)CCC
* C=C.C=C(C)CC=N, activation energy 60.2 ± 0.6 kcal/mol, energy change 25.4 ± 0.6 kcal/mol  (loss of ethylene)
* C=C=CCC.C=CN, activation energy 62.6 ± 0.6 kcal/mol, energy change 37.4 ± 0.6 kcal/mol
* C#CCCC.C=CN, activation energy 66.6 ± 0.6 kcal/mol, energy change 37.9 ± 0.6 kcal/mol
* C=C(/C=C\N)CCC, activation energy 67.5 ± 0.6 kcal/mol, energy change -0.7 ± 0.6 kcal/mol  ([1,3] hydrogen shift)
* CC/C=C1/CCNC1, activation energy 70.3 ± 2.1 kcal/mol, energy change -4.1 ± 0.6 kcal/mol
* CCCC1CC=NC1, activation energy 88.4 ± 0.6 kcal/mol, energy change -13.7 ± 0.6 kcal/mol

---

From COC(=O)CS.COO
* COOC(O)(CS)OC, activation energy 33.5 ± 0.6 kcal/mol, energy change -2.0 ± 0.6 kcal/mol  (addition)

---

From C1C2[SiH2]ON12.OCCC#CF
* OCCC1=C(F)[SiH2]ON2CC12, activation energy 35.2 ± 0.8 kcal/mol, energy change -69.2 ± 0.8 kcal/mol

---

From CPC1CO1.FP1CC1Cl
* CPC1CP2(F)(CC2Cl)O1, activation energy 44.8 ± 0.8 kcal/mol, energy change -26.9 ± 0.7 kcal/mol

---

From COO.OCCS
* CO.O=[SH]CCO, activation energy 36.0 ± 0.5 kcal/mol, energy change -35.7 ± 0.5 kcal/mol

---

From C=C=C(C)OC(C)(C)CC
* C=C(C)CC.C=CC(C)=O, activation energy 39.0 ± 0.4 kcal/mol, energy change -11.9 ± 0.4 kcal/mol
* C=CC(C)=O.CC=C(C)C, activation energy 40.3 ± 0.5 kcal/mol, energy change -12.9 ± 0.4 kcal/mol
* C=C=C(C)O.CC=C(C)C, activation energy 59.0 ± 0.4 kcal/mol, energy change 12.7 ± 0.4 kcal/mol
* C=C(C)CC.C=C=C(C)O, activation energy 59.6 ± 0.4 kcal/mol, energy change 13.7 ± 0.4 kcal/mol
* C=C(C)C.C=C(C)C(C)=O, activation energy 95.9 ± 0.4 kcal/mol, energy change -16.0 ± 0.4 kcal/mol

---

From O=C(O)C1=NC(O)C1
* C=C(/N=C/O)C(=O)O, activation energy 23.5 ± 0.6 kcal/mol, energy change -17.4 ± 0.6 kcal/mol  (ring opening)
* C=C(/N=C\O)C(=O)O, activation energy 40.4 ± 0.6 kcal/mol, energy change -16.9 ± 0.6 kcal/mol  (ring opening)
* N=C(CC=O)C(=O)O, activation energy 57.0 ± 0.6 kcal/mol, energy change -17.5 ± 0.6 kcal/mol
* C=CO.N#CC(=O)O, activation energy 61.3 ± 0.6 kcal/mol, energy change 7.5 ± 0.6 kcal/mol  (retro-[2+2] cycloaddition)